Calculated reaction energies (electronic energies, gas phase; reactants and products apart; from a machine-learned potential, ±0.8 kcal/mol)

reaction, reaction energy (kcal/mol)
C/N=C1\CN=N1.CC1NC2=C1C2>>C/N=C1\C=[NH+][N-]1.CC1NC2=C1C2,31.2